Loss of hydrogen: 12 computed examples (gas phase, electronic energies; products apart, ions in contact; closed-shell steps only; machine-learned potential)

reaction energy, barrier in kcal/mol
O=P(O)(O)O[SiH3-]Cl → O=P([O-])(O)O[SiH2]Cl.[H][H]: -1.6 ± 0.5, 23.0 ± 0.5
NCOC(N)(CO)C[SiH3] → NCOC1(N)CO[SiH2]C1.[H][H]: -6.8 ± 0.6, 45.4 ± 0.6
C/C([SiH3])=C/NS → CC1=CNS[SiH2]1.[H][H]: -3.7 ± 0.4, 47.8 ± 0.5
O/C=C(/Cl)CO → O=C/C(Cl)=C/O.[H][H]: +19.3 ± 0.4, 57.0 ± 0.4
CC([SiH3])(P)S → CC1(P)[SiH2]S1.[H][H]: +14.8 ± 0.4, 58.0 ± 0.3
C/C(O)=C(\[SiH2]CO)C(C)C → C/C(O)=C(/C(C)C)[SiH]1CO1.[H][H]: +17.1 ± 0.7, 64.6 ± 0.7
[BH3-]OC(=[OH+])Cc1ccc(F)cc1 → BOC(=O)Cc1ccc(F)cc1.[H][H]: -1.3 ± 0.8, 68.3 ± 0.9
CCCC(S)S → CCCC(=S)S.[H][H]: +24.8 ± 0.4, 83.1 ± 0.4
O/C=C(/Cl)CO → O=C/C(Cl)=C\O.[H][H]: +26.6 ± 0.4, 85.8 ± 0.4
CC1=C(Cl)CCS1 → C=C1SCC=C1Cl.[H][H]: +34.1 ± 0.5, 89.7 ± 0.5
CCCSCO → CCCSC=O.[H][H]: +17.0 ± 0.4, 93.2 ± 0.5
NCC1CSCO1 → N=CC1CSCO1.[H][H]: +32.6 ± 0.5, 108.9 ± 0.5